Lowest calculated barriers found (gas phase, electronic energies; relative to separate molecules; products apart, ions in contact; closed-shell steps only; from a machine-learned potential)

Reactions of C#CP[C@H]1C[C@H](C)C1
→ C=C=P.CC1C=CC1: activation energy 51.3 ± 0.6 kcal/mol, energy change 28.4 ± 0.6 kcal/mol
→ C[C@H]1C[C@H](P2C=C2)C1: activation energy 54.9 ± 2.1 kcal/mol, energy change 4.6 ± 0.6 kcal/mol
→ C#C/P=C\CC(C)C: activation energy 69.7 ± 0.6 kcal/mol, energy change -7.3 ± 0.6 kcal/mol
→ C#C/P=C/CC(C)C: activation energy 70.9 ± 0.6 kcal/mol, energy change -6.5 ± 0.6 kcal/mol
→ C[C@@H]1C[C@H]2[PH]#CC[C@@H]12: activation energy 74.8 ± 0.6 kcal/mol, energy change 30.6 ± 0.6 kcal/mol
→ C[C@@H]1C[C@H]2[PH]#CC[C@H]12: activation energy 85.5 ± 2.1 kcal/mol, energy change 48.5 ± 0.6 kcal/mol
→ C#C[C@@H]1C[C@@H](C)CP1: activation energy 91.9 ± 0.6 kcal/mol, energy change -19.2 ± 0.6 kcal/mol


Reactions of C/C=C(\C=N)C(C)CCO
→ C=C/C(=C\N)C(C)CCO: activation energy 31.3 ± 0.7 kcal/mol, energy change 2.0 ± 0.7 kcal/mol  ([1,5] hydrogen shift)
→ CC[C@@]1(C=N)OCC[C@H]1C: activation energy 56.5 ± 0.7 kcal/mol, energy change -11.2 ± 0.7 kcal/mol


Reactions of C=C(C(=O)O)N(C)S
→ C/C(C(=O)O)=[N+](\C)[S-]: activation energy 37.0 ± 0.6 kcal/mol, energy change -4.9 ± 0.6 kcal/mol
→ C/C(C(=O)[O-])=[N+](/C)S: activation energy 38.2 ± 0.6 kcal/mol, energy change 14.3 ± 0.6 kcal/mol  ([1,4] hydrogen shift)
→ C=C1N(C)SC1(O)O: activation energy 46.4 ± 0.6 kcal/mol, energy change 23.8 ± 0.6 kcal/mol
→ CN1SCC1=C(O)O: activation energy 66.7 ± 2.1 kcal/mol, energy change 28.1 ± 0.6 kcal/mol
→ CN(S)C1=C(O)OC1: activation energy 67.1 ± 0.6 kcal/mol, energy change 44.1 ± 0.6 kcal/mol  (ring closure (ring of 4))


Reactions of CN(C)C1CNC1=O
→ C=CN(C)C.N=C=O: activation energy 54.0 ± 0.6 kcal/mol, energy change 4.6 ± 0.6 kcal/mol  (retro-[2+2] cycloaddition)
→ C=N.CN(C)C=C=O: activation energy 61.6 ± 0.6 kcal/mol, energy change 44.9 ± 0.6 kcal/mol  (retro-[2+2] cycloaddition)
→ CN(C)C1CN=C1O: activation energy 63.5 ± 0.6 kcal/mol, energy change 16.1 ± 0.6 kcal/mol  ([1,3] hydrogen shift)
→ CN(C)C(=C=O)CN: activation energy 82.4 ± 0.6 kcal/mol, energy change 19.8 ± 0.6 kcal/mol
→ CN(C)C1=C(O)NC1: activation energy 88.7 ± 0.6 kcal/mol, energy change 30.7 ± 0.6 kcal/mol


Reactions of CC(F)(S)CF.SC(Cl)C#CBr
→ C[C@@](F)(CF)S[C@H](Br)/C(S)=C\Cl: activation energy 50.9 ± 2.2 kcal/mol, energy change -45.1 ± 0.8 kcal/mol


Reactions of CC(C)(C)OC(=[NH2+])CCN
→ C.CC(C)=[O+]C(=N)CCN: activation energy 70.9 ± 0.7 kcal/mol, energy change 44.6 ± 0.7 kcal/mol  (loss of methane)


Reactions of CN1CC1(CO)CSP
→ C=[N+](C)[C-](CO)CSP: activation energy 47.1 ± 0.7 kcal/mol, energy change 20.0 ± 0.6 kcal/mol  (ring opening)
→ C/N=C\C(CO)CSP: activation energy 64.1 ± 0.6 kcal/mol, energy change -10.4 ± 0.6 kcal/mol


Reactions of O=C1NCC1c1ccco1
→ C=Cc1ccco1.N=C=O: activation energy 53.7 ± 0.7 kcal/mol, energy change 6.3 ± 0.7 kcal/mol  (retro-[2+2] cycloaddition)
→ NCC(=C=O)c1ccco1: activation energy 78.8 ± 0.7 kcal/mol, energy change 14.3 ± 0.7 kcal/mol
→ O=C=NCCc1ccco1: activation energy 97.4 ± 0.7 kcal/mol, energy change -9.2 ± 0.7 kcal/mol